Addition, calculated barrier and reaction energy (gas phase, electronic energies; relative to separate molecules; closed-shell steps only; ±0.8 kcal/mol)

barrier, reaction energy in kcal/mol
C1C2=C1S2.C=C=C(O)[SiH3] | C#C[C@@](O)([SiH3])[C@]12C[C@H]1S2 | 0 | -81
CB1CNN1.ON/C=C/S | CB1CNN1C(S)CNO | 61 | -25
C=C(C)CPC.N[C@@H]1[C@@H]2CCN12 | CPC[C@H](C)CN[C@@H]1[C@@H]2CCN12 | 61 | -16
Cc1csc(=O)n1C.FC1=COCN1 | CN1C(=O)SC[C@@]1(C)[C@H]1OCN=C1F | 27 | -33
CC1=C(O)N(C)O1.COC#CS | CO/C(=C\S)C1(C)ON(C)C1=O | 11 | -76
C1=NCN[SiH2]1.Fn1cccc1 | FN1C=C[C@@H]([C@@H]2N=CN[SiH2]2)C1 | 36 | -23
C/C=C/NBO.CC1C=NN1 | CC[C@@H](NBO)[C@@H]1N=N[C@@H]1C | 35 | -23
C=C=NC(N)N.OC1CS[SiH2]1 | C/C(=N/C(N)N)OC1CS[SiH2]1 | 38 | -29
C=CN1NC1C.CN(C)C(O)F | C[C@@H]1NN1CCO[C@@H](F)N(C)C | 57 | -17
BOC=C.N=C1CCC1F | BOCCNC1=C(F)CC1 | 48 | -15
N/C=C/OCCl.O=C(F)OOP | N=C[C@@H](OCCl)[C@@](O)(F)OOP | 19 | -7
C/C=C/N=O.C/N=C(\F)CO | C=C[C@@H](N=O)[C@@](F)(CO)NC | 37 | -5
C=NCCS.NCC(O)PCl | N[C@@H](CNCCS)[C@@H](O)PCl | 89 | -19
C#CC1CCS1.C=C(CO)N=O | C=C(C/C(=C/O)N=O)C1CCS1 | 30 | -50
CC1=CNOC1.CSC(=N)Br | CS[C@@H](Br)N[C@@]1(C)C=NOC1 | 35 | -24